Isomers, calculated energies in kcal/mol (gas phase, no zero-point energy; best shapes found; from a machine-learned potential, ±0.8 kcal/mol)

C[C@@]1(S)N=C(N)S[C@@H]1B(N)O < C[C@@]1(S)N=C(N)OB(N)[C@H]1S < C[C@@]1(S)NC(=N)OB(N)[C@H]1S < CC12[NH+]=C(N)O[B-](N)(S1)C2S < CC1(S)[NH+]=C(N)O[B-]2(N)SC21 < C[C@@](S)(N=C=N)[C@H](S)B(N)O
0.0, 5.4, 8.1, 16.4, 18.2, 26.5